Isomers, calculated energies in kcal/mol (electronic energies, gas phase; best shapes found; machine-learned potential)

| isomer | energy |
|---|---|
| CCC1ON=C(C)C1=C=O | 0.0 |
| C/C=C/C(C=O)=C(\C)N=O | 24.6 ± 0.7 |
| C=C(N=O)/C(C=O)=C\CC | 26.6 ± 0.7 |
| CCC1CC(N=O)=C1C=O | 37.0 ± 2.1 |

| isomer | energy |
|---|---|
| S=C1C[C@]2(CCBr)C[C@H]12 | 0.0 |
| C/C(S)=C\C=C=CCBr | 3.1 ± 0.6 |
| CC(=S)CC=C=CCBr | 3.3 ± 0.6 |
| CC(=S)C1C=C1CCBr | 17.1 ± 0.6 |
| C=C(S)C1C=C1CCBr | 24.0 ± 0.6 |

| isomer | energy |
|---|---|
| CC(C)(N)CCC=O | 0.0 |
| CC(C)(C=O)CCN | 2.4 ± 0.6 |
| CC1(C)CCC1ON | 50.1 ± 0.6 |

| isomer | energy |
|---|---|
| CC(C)C1=C[Si@](C)(O)N[C@H]1C | 0.0 |
| CC(C)C1=C[Si](C)(O)NCC1 | 2.6 ± 0.8 |
| CCN[Si](C)(O)C#CC(C)C | 24.3 ± 0.8 |